Isomers, calculated energies in kcal/mol (gas phase, electronic energies; best shapes found; ±0.6 kcal/mol)

CCCC(N)(CO)NC=O < CCC[C@]1(N)CO[C@@H](O)N1 < CCCC(N)(CO)/N=C/O
0, 8, 11

CC(=O)C/C=N\C(C)=O < C=C/N=C(/C)OC(C)=O < CC(=O)/N=C\C=C(\C)O < CC1=N[C@H]2C[C@@](C)(O1)O2 < C=C(O)/N=C\CC(C)=O
0, 4, 6, 12, 19

CC[C@]1(N)OP[C@@H](C)O1 < CCC(=N)OC(C)PO < CCC(=N)OPC(C)O < C/C=P/OC(N)(O)CC < C=CPOC(N)(O)CC < C/C=C(\N)OC(C)PO ≈ C/C=C(\N)OPC(C)O
0, 1, 5, 7, 12, 18, 18

CS(=O)c1cccc(C=O)c1 < [CH2-][S+](O)c1cccc(C=O)c1 < [CH2-][S+]1OC2C1=CC=CC2C=O
0, 29, 68